Calculated reactions (gas phase, no zero-point energy; relative to separate molecules; closed-shell steps only; machine-learned potential)

reaction, barrier (kJ/mol)
CCC(C)N(CN)CN>>C=N.CCC(C)NCN  229 ± 3
CCC(C)N(CN)CN>>CC/C=N/CN.CCN  448 ± 3
CCC(C)N(CN)CN>>C[C@H](N)[C@@H](C)N(C)CN  477 ± 9
CC[C@]1(C)C[C@H](N)[C@H]1S>>CC[C@H](C)C[C@H](N)C=S  264 ± 3
CC[C@]1(C)C[C@H](N)[C@H]1S>>CCC1(C)CC=C1S.N  272 ± 3
CC[C@]1(C)C[C@H](N)[C@H]1S>>CC[C@]1(C)C=C[C@H]1S.N  309 ± 3
CC[C@]1(C)C[C@H](N)[C@H]1S>>CCC(C)(CS)CC=N  372 ± 3
N=CN1OC1S.NCCCN>>N=CN(NCCCN)C(O)S  157 ± 9
CN(C)C.Clc1coc(Cl)n1>>C[N+](C)(C)c1coc(Cl)n1.[Cl-]  125 ± 3
CN(C)C.Clc1coc(Cl)n1>>CN(C)CCl.Clc1cocn1  225 ± 4
CN(C)C.Clc1coc(Cl)n1>>CN(C)C[C@H]1OC(Cl)=N[C@@H]1Cl  271 ± 3
CN(C)C.Clc1coc(Cl)n1>>CN(C)[C@H]1OC(Cl)=N[C@]1(C)Cl  297 ± 3
C=C(C)O/C(C)=C(\C)OC>>C=C=C.COC(C)C(C)=O  257 ± 2
CC(=O)OC/C(O)=[O+]/C[SiH3]>>CC(=O)OCC1OC[SiH2][OH+]1  183 ± 3
CC(=O)OC/C(O)=[O+]/C[SiH3]>>C[SiH2]/[O+]=C(\O)COC(C)=O  210 ± 3
CC(=O)OC/C(O)=[O+]/C[SiH3]>>C/C(O)=[O+]/CC(=O)OC[SiH3]  250 ± 3
CC(=O)OC/C(O)=[O+]/C[SiH3]>>C=C1OCC(OC[SiH3])=[O+]1.O  297 ± 3
N#C/C=C(\[O-])C#N>>N#CC([O-])=C=C=N  451 ± 3
C[C@H]1[C@H]([SiH3])[C@@]1(C)S>>CC(=S)C(C)C[SiH3]  235 ± 2
C[C@H]1[C@H]([SiH3])[C@@]1(C)S>>CCC([SiH3])C(C)=S  236 ± 2
C[C@H]1[C@H]([SiH3])[C@@]1(C)S>>C/C(=C\[SiH3])C(C)S  265 ± 9
C[C@H]1[C@H]([SiH3])[C@@]1(C)S>>C=C1[C@@H](C)[C@@H]1[SiH3].S  329 ± 2
C[C@H]1[C@H]([SiH3])[C@@]1(C)S>>CC(=[SH+])C(C)C[SiH2-]  336 ± 2
CC1C[Si]1(C)C.NCSC#CF>>CC(CC#CSCN)[Si](C)(C)F  148 ± 4
C=C(CCN)C(C)OC>>C=C(C)C(C)OC.C=N  205 ± 3
C=C(CCN)C(C)OC>>C/C=C(/C)CCN.C=O  207 ± 3
C=C(CCN)C(C)OC>>C=CC(=C)C(C)OC.N  264 ± 3
CC(=O)[SiH](C)CF>>CC(=O)[Si](C)(C)F  213 ± 2
CC(=O)[SiH](C)CF>>CC[SiH](F)C(C)=O  232 ± 2
CC(=O)[SiH](C)CF>>C/C(O)=[Si](\C)CF  251 ± 2
CC(=O)[SiH](C)CF>>C=C(O)[SiH](C)CF  279 ± 2
CC(=O)[SiH](C)CF>>C=[Si](C)C(C)=O.F  305 ± 2
C=C(O)C(CC)C(=C)S>>C=C=O.CC/C=C(\C)S  158 ± 3
C=C(O)C(CC)C(=C)S>>C=C1S[C@](C)(O)[C@H]1CC  164 ± 3
C=C(O)C(CC)C(=C)S>>C=C.C=C(O)/C=C(\C)S  255 ± 3
C=C(O)C(CC)C(=C)S>>CC[C@H]1C(=O)CC[C@H]1S  277 ± 9
C=C(O)C(CC)C(=C)S>>C#CS.CC/C=C(\C)O  302 ± 3
C=C(O)C(CC)C(=C)S>>CC[C@H]1C(=O)CC[C@@H]1S  315 ± 9